Computed reactions and their energies (electronic energies, gas phase; products apart; closed-shell steps only)

From C=C/C(=C/O)C(C)O
→ C=C/C(C=O)=C/C.O: energy change 5.5 ± 0.3 kcal/mol

* * *

From CC1=NC(C)(C)COC1=O
→ C=O.CC(=C=O)N=C(C)C: energy change 56.5 ± 0.7 kcal/mol
→ C/C(C=O)=N/C(C)(C)C=O: energy change 29.6 ± 0.7 kcal/mol
→ CC1=N[C@@]2(C)CO[C@]1(O)C2: energy change 13.9 ± 0.7 kcal/mol

* * *

From [BH3-]/[O+]=C/CC#N
→ BOC=C.[C-]#[NH+]: energy change -1.7 ± 0.4 kcal/mol
→ [BH3-][OH+]/C=C/C#N: energy change 8.2 ± 0.4 kcal/mol
→ [BH3-][OH+]/C=C\C#N: energy change 5.5 ± 0.4 kcal/mol
→ [BH3-]O/C=C\C#[NH+]: energy change 12.6 ± 0.4 kcal/mol
→ [BH3-]O/C=C/C#[NH+]: energy change 11.8 ± 0.4 kcal/mol

* * *

From NC1(Cl)N=C1O
→ N=C(O)C(=N)Cl: energy change -32.6 ± 0.4 kcal/mol
→ Cl.NC1=NC1=O: energy change -3.4 ± 0.4 kcal/mol
→ NC1=NC1(O)Cl: energy change -6.0 ± 0.4 kcal/mol
→ N#CC(=N)Cl.O: energy change -17.1 ± 0.4 kcal/mol
→ N/C(Cl)=N/[C]O: energy change 4.7 ± 0.5 kcal/mol
→ Cl.N=C1N=C1O: energy change 16.6 ± 0.4 kcal/mol
→ N#CC(N)(O)Cl: energy change -29.4 ± 0.4 kcal/mol